Easiest reactions found, calculated (gas phase, no zero-point energy; reactants and products apart; closed-shell steps only)

Reactant: C=CC1=NCCCS1
Product: C=C.C=CC(=S)N=C
Barrier: 2.36 ± 0.02 eV
Reaction energy: +1.91 ± 0.02 eV

Reactant: C=CC1=NCCCS1
Product: C=C[C-]1N=CCC[SH+]1
Barrier: 2.61 ± 0.03 eV
Reaction energy: +2.47 ± 0.03 eV

Reactant: C=CC1=NCCCS1
Product: C=C=C1NCCCS1
Barrier: 2.84 ± 0.02 eV
Reaction energy: +1.08 ± 0.02 eV

Reactant: C=CC1=NCCCS1
Product: CC=C=NCCC=S
Barrier: 2.88 ± 0.03 eV
Reaction energy: +1.38 ± 0.02 eV

Reactant: C=CC1=NCCCS1
Product: C=C=C=NCCCS
Barrier: 3.14 ± 0.03 eV
Reaction energy: +2.05 ± 0.02 eV

Reactant: C=CC1=NCCCS1
Product: C/C=C1\N=CCCS1
Barrier: 3.27 ± 0.03 eV
Reaction energy: +0.03 ± 0.02 eV

Reactant: C=CC1=NCCCS1
Product: C=CSC(C=C)N=C
Barrier: 3.79 ± 0.03 eV
Reaction energy: +1.45 ± 0.02 eV

Reactant: C=CC1=NCCCS1
Product: C/C=C1/SCC2CN12
Barrier: 3.94 ± 0.02 eV
Reaction energy: +0.78 ± 0.02 eV

Reactant: COSC(=O)N(C)SC
Product: C/N=C(/O)SOC.C=S
Barrier: 2.20 ± 0.03 eV
Reaction energy: +1.57 ± 0.03 eV

Reactant: COSC(=O)N(C)SC
Product: C=O.CSN(C)C(O)=S
Barrier: 2.66 ± 0.03 eV
Reaction energy: +0.33 ± 0.03 eV

Reactant: COSC(=O)N(C)SC
Product: C=S.CNC(=O)SOC
Barrier: 2.85 ± 0.03 eV
Reaction energy: +0.78 ± 0.03 eV

Reactant: CC1=C([SiH3])C1(C)O
Product: CC(=O)/C(C)=C/[SiH3]
Barrier: 1.42 ± 0.02 eV
Reaction energy: -1.50 ± 0.02 eV

Reactant: CC1=C([SiH3])C1(C)O
Product: CC1=C(C)C1[SiH2]O
Barrier: 2.03 ± 0.02 eV
Reaction energy: -1.32 ± 0.02 eV

Reactant: CC1=C([SiH3])C1(C)O
Product: C=C1C(C)=C1[SiH3].O
Barrier: 2.62 ± 0.02 eV
Reaction energy: +0.90 ± 0.02 eV

Reactant: CC1=C([SiH3])C1(C)O
Product: CC1=C(C)C1=[SiH2].O
Barrier: 2.70 ± 0.03 eV
Reaction energy: +1.45 ± 0.02 eV

Reactant: CC1=C([SiH3])C1(C)O
Product: C.CC1=C([SiH3])C1=O
Barrier: 3.71 ± 0.02 eV
Reaction energy: +0.29 ± 0.02 eV

Reactant: CN1N[SiH2]CCC1=S
Product: CN1N[SiH2]CC=C1S
Barrier: 2.46 ± 0.03 eV
Reaction energy: +0.84 ± 0.02 eV

Reactant: CN1N[SiH2]CCC1=S
Product: CN1N2[SiH2]CCC12S
Barrier: 2.51 ± 0.03 eV
Reaction energy: +1.09 ± 0.02 eV

Reactant: CN1N[SiH2]CCC1=S
Product: CN1C(=S)CC[SiH]1N
Barrier: 2.73 ± 0.09 eV
Reaction energy: -2.51 ± 0.02 eV

Reactant: CN1N[SiH2]CCC1=S
Product: C/N=C(\S)CC[SiH]=N
Barrier: 2.80 ± 0.09 eV
Reaction energy: +0.74 ± 0.02 eV

Reactant: CN1N[SiH2]CCC1=S
Product: C[NH+]1N[SiH2]CC=C1[S-]
Barrier: 3.44 ± 0.02 eV
Reaction energy: +1.41 ± 0.02 eV

Reactant: CN1N[SiH2]CCC1=S
Product: C=NC(=S)CC[SiH2]N
Barrier: 3.44 ± 0.02 eV
Reaction energy: -0.19 ± 0.02 eV

Reactant: CN1N[SiH2]CCC1=S
Product: C[N+]1=N[SiH2]CCC1[S-]
Barrier: 3.68 ± 0.09 eV
Reaction energy: +1.77 ± 0.02 eV

Reactant: C/C(Cl)=C\[SiH3].Cl/C=C\CBr
Product: C=C(Cl)[C@H]([SiH3])[C@H](CCl)CBr
Barrier: 1.59 ± 0.03 eV
Reaction energy: -0.98 ± 0.03 eV

Reactant: C/C(Cl)=C\[SiH3].Cl/C=C\CBr
Product: C=C(Cl)[C@H]([SiH3])[C@@H](Cl)CCBr
Barrier: 1.65 ± 0.03 eV
Reaction energy: -0.94 ± 0.03 eV

Reactant: C/C(Cl)=C\[SiH3].Cl/C=C\CBr
Product: C[C@H](Cl)[C@H]([SiH3])[C@@H](Cl)/C=C\Br
Barrier: 2.00 ± 0.03 eV
Reaction energy: -0.92 ± 0.03 eV

Reactant: CCCC1=C(OC)N1C
Product: CCC=C=C(NC)OC
Barrier: 1.41 ± 0.03 eV
Reaction energy: -1.58 ± 0.03 eV

Reactant: CCCC1=C(OC)N1C
Product: C=C.C=C1C(OC)N1C
Barrier: 2.11 ± 0.03 eV
Reaction energy: -0.07 ± 0.03 eV

Reactant: [BH3-][NH+]1CC1N(C)C
Product: [BH3-]N1CC1[NH+](C)C
Barrier: 1.93 ± 0.02 eV
Reaction energy: +1.04 ± 0.02 eV

Reactant: [BH3-][NH+]1CC1N(C)C
Product: BN1CC1N(C)C.[H][H]
Barrier: 2.04 ± 0.02 eV
Reaction energy: +0.50 ± 0.02 eV

Reactant: [BH3-][NH+]1CC1N(C)C
Product: BNC(C)N(C)C
Barrier: 2.52 ± 0.02 eV
Reaction energy: -1.95 ± 0.02 eV

Reactant: [BH3-][NH+]1CC1N(C)C
Product: CN(C)C1C2[BH2-][NH+]21.[H][H]
Barrier: 3.06 ± 0.02 eV
Reaction energy: +1.27 ± 0.02 eV

Reactant: [BH3-][NH+]1CC1N(C)C
Product: CN(C)C[NH+]1[BH2-]C1
Barrier: 3.15 ± 0.02 eV
Reaction energy: -0.57 ± 0.02 eV

Reactant: [BH3-][NH+]1CC1N(C)C
Product: CN(C)C1[BH2-][NH+]1C
Barrier: 3.65 ± 0.02 eV
Reaction energy: -0.61 ± 0.02 eV

Reactant: CC[C@H](OC)[C@](C)(S)CC
Product: CCC(C)=S.CCCOC
Barrier: 3.27 ± 0.03 eV
Reaction energy: +0.78 ± 0.03 eV

Reactant: CC[C@H](OC)[C@](C)(S)CC
Product: C/C=C/OC.CCC(C)S
Barrier: 4.77 ± 0.03 eV
Reaction energy: +0.86 ± 0.03 eV